Calculated reactions (gas phase, electronic energies; closed-shell steps only; machine-learned potential)

reaction, barrier (kcal/mol)
CCC1=COC(OC)C1(C)C>>CCC(C)(C=O)/C(C)=C/OC,85.2 ± 2.0
CCC1=COC(OC)C1(C)C>>CC[C@@]12CO[C@]1(OC)C2(C)C,88.0 ± 0.5
CCC1=COC(OC)C1(C)C>>C=O.CCC1=COCC1(C)C,90.3 ± 2.0